Calculated start, saddle point and product (gas phase, electronic energies; from a machine-learned potential, ±0.6 kcal/mol)

C=C=NC(C)C(C)C → C=CC(C)C.CC#N

Start (Å)
C 2.5 0.8 2.3
C 1.3 0.9 1.8
N 0.2 1.0 1.4
C -0.2 0.9 -0.0
C 0.9 0.8 -1.0
C -1.2 -0.3 -0.1
C -0.5 -1.6 0.2
C -2.0 -0.3 -1.4
H 2.9 -0.2 2.6
H 3.2 1.7 2.4
H -0.8 1.8 -0.3
H 1.5 1.7 -0.9
H 0.6 0.7 -2.0
H 1.6 -0.1 -0.8
H -1.9 -0.1 0.7
H 0.1 -1.9 -0.7
H -1.3 -2.4 0.2
H 0.0 -1.6 1.1
H -2.5 0.6 -1.6
H -1.3 -0.5 -2.2
H -2.8 -1.1 -1.4

Saddle point (Å), 38.1 kcal/mol above the start
C 2.4 0.5 1.7
C 1.2 0.7 2.1
N -0.0 0.9 2.0
C -0.2 0.9 -0.1
C 1.0 0.8 -0.7
C -1.3 -0.2 -0.2
C -0.7 -1.6 0.0
C -2.0 -0.1 -1.5
H 2.8 -0.5 1.8
H 3.2 1.3 1.8
H -0.6 1.9 -0.0
H 1.4 1.7 -1.2
H 1.2 -0.1 -1.3
H 1.9 0.6 0.2
H -2.0 0.0 0.6
H 0.0 -1.8 -0.8
H -1.5 -2.3 0.1
H -0.1 -1.6 1.0
H -2.4 0.9 -1.7
H -1.3 -0.3 -2.3
H -2.8 -0.9 -1.5

Product (Å), -8.9 kcal/mol from the start
C 2.2 0.3 2.3
C 0.7 0.5 2.6
N -0.4 0.6 2.8
C -0.1 1.0 -0.8
C 1.2 0.9 -1.2
C -1.1 -0.1 -0.5
C -0.5 -1.4 -0.5
C -2.2 -0.0 -1.6
H 2.5 -0.7 2.7
H 2.7 1.1 2.8
H -0.5 2.0 -0.7
H 1.8 1.8 -1.4
H 1.6 -0.1 -1.3
H 2.3 0.3 1.3
H -1.5 0.1 0.4
H 0.0 -1.7 -1.4
H -1.2 -2.2 -0.3
H 0.3 -1.5 0.3
H -2.7 1.0 -1.6
H -1.8 -0.3 -2.6
H -3.0 -0.8 -1.3

Bond lengths, start to saddle to product (Å; atoms in order): N3–C4 1.47, 2.14, 3.70; C5–H14 1.09, 1.27, 2.75; C1–H14 3.32, 1.56, 1.09


C=C(Cl)C1(F)CCC1 → C=C(Cl)C1=CCC1.F (loss of hydrogen fluoride)

Start (Å)
C -0.4 -2.6 0.4
C -0.7 -1.3 0.2
Cl -2.3 -0.6 0.4
C 0.3 -0.2 -0.1
F 1.6 -0.8 -0.1
C 0.1 0.7 -1.3
C 0.4 2.0 -0.4
C 0.4 1.0 0.9
H -1.2 -3.3 0.6
H 0.6 -2.9 0.3
H 0.9 0.5 -2.1
H -0.9 0.6 -1.7
H 1.3 2.5 -0.6
H -0.5 2.7 -0.4
H 1.3 1.1 1.4
H -0.4 1.1 1.5

Saddle point (Å), 63.9 kcal/mol above the start
C -0.4 -2.5 0.3
C -0.8 -1.3 0.3
Cl -2.4 -0.8 0.8
C -0.1 -0.0 -0.0
F 1.7 -0.8 -0.4
C -0.0 0.7 -1.2
C 0.3 2.0 -0.4
C 0.3 1.1 0.8
H -1.1 -3.3 0.6
H 0.6 -2.7 0.0
H 1.1 0.1 -1.2
H -0.6 0.6 -2.1
H 1.3 2.5 -0.7
H -0.4 2.8 -0.4
H 1.3 1.0 1.3
H -0.4 1.4 1.6

Product (Å), 12.0 kcal/mol from the start
C -0.8 -2.3 -0.4
C -1.0 -1.2 0.3
Cl -2.1 -1.2 1.7
C -0.4 0.1 0.0
F 2.6 -0.8 -0.2
C 0.1 0.7 -1.1
C 0.5 1.9 -0.4
C -0.1 1.3 0.9
H -1.3 -3.2 -0.1
H -0.1 -2.3 -1.2
H 1.7 -0.5 -0.3
H 0.1 0.4 -2.1
H 1.6 2.1 -0.4
H -0.0 2.8 -0.7
H 0.6 1.1 1.7
H -1.0 1.8 1.3

Bond lengths, start to saddle to product (Å; atoms in order): C4–F5 1.39, 2.01, 3.15; C6–H11 1.09, 1.27, 2.19; F5–H11 2.47, 1.35, 0.93